Calculated barriers (gas phase, no zero-point energy; relative to separate molecules; closed-shell steps only; from a machine-learned potential)

reaction, barrier (kcal/mol)
CC(Cl)B(N)O.ClC1=C=NCN1>>CC(Cl)B(N)OC1=NCN[C]1.Cl,38 ± 2
CCC1=C=COCO1>>C=O.CCC#CC=O,19 ± 1
CCC1=C=COCO1>>C#CC(=O)CC.C=O,27 ± 1
CC(C)(C)/[O+]=C1/C=C(C#N)C(=O)O1>>C[O+]1C(C)(C)C12C=C(C#N)C(=O)O2,112 ± 2